Lowest calculated barriers found (electronic energies, gas phase; reactants and products apart; closed-shell steps only; from a machine-learned potential)

product, barrier, reaction energy (kcal/mol)

# C[C@@H]1OCN[C@]1(N)F
CC1OCN=C1N.F	27 ± 1	5 ± 1
CC1OCNC1=N.F	32 ± 1	10 ± 1
CC(OCN)C(=N)F	56 ± 1	13 ± 1
C=N[C@](N)(F)[C@H](C)O	66 ± 1	8 ± 1
C=CC(N)(F)NCO	71 ± 1	11 ± 1


# C/C=C(/CP)B(C)OC
CCC1(B(C)OC)CP1	55 ± 2	-8 ± 1


# C=CC1(Cl)CN1.OC1=NC(O)C1
C[C@@H]([C@@]1(Cl)CN1)[C@]1(O)CC(O)=N1	44 ± 1	-31 ± 1


# CC#CN(F)C(C)CO
CC#C/N=C(\C)CO.F	42 ± 1	-44 ± 1
C[C@@H]1CO[C@@H](C)[C]N1F	54 ± 1	-6 ± 1
C=O.CC#C/N=C\C.F	57 ± 1	-19 ± 1
C/C=C1/OCC(C)N1F	59 ± 1	-32 ± 1
C/C=C\O.CC#CNF	75 ± 1	22 ± 1


# C[C@@H]1CN[C@](C)(N)O[C@H]1C
C/C(N)=N/C[C@@H](C)[C@H](C)O	47 ± 1	3 ± 1
CC(=N)NC[C@@H](C)[C@H](C)O	52 ± 1	6 ± 1
CC1=NC[C@@H](C)[C@H](C)O1.N	59 ± 1	7 ± 1


# ONC[C@@]1(O)C[C@@H]1CF
N=C[C@@]1(O)C[C@@H]1CF.O	63 ± 1	-28 ± 1
CC(CF)C(=O)CNO	72 ± 1	-18 ± 1
C=C1CC1(O)CNO.F	75 ± 1	24 ± 1
O.ONCC1=CC1CF	87 ± 1	39 ± 1
CNO.O=C1CC1CF	101 ± 1	30 ± 1